[R]C=CC(=O)O ([1,3] hydrogen shift): calculated barriers for 11 substituents R (electronic energies, gas phase; closed-shell steps only; lowest routes found; ±0.5 kcal/mol)

R = propynyl: CC#C/C=C/C(=O)O → CC#CC=C=C(O)O

R,barrier / kcal/mol,reaction energy / kcal/mol
trifluoromethyl,77,+43
aminomethyl,77,+44
silyl,79,+44
acetoxy,80,+43
dimethylphosphino,77,+44
2-oxopropyl,76,+42
trifluoromethoxy,74,+44
oxiranyl,77,+45
difluoromethyl,78,+43
isopropyl,78,+45
propynyl,78,+47